Computed activation energies (gas phase, electronic energies; relative to separate molecules; closed-shell steps only; machine-learned potential)

C/C(=C/O)N(C#N)C(C)N
- Cc1coc(=N)n1C(C)N: barrier 41 ± 1 kcal/mol
- C/C(CO)=N\C#N.C=CN: barrier 42 ± 1 kcal/mol
- CC(=[NH2+])N(C=N)/C(C)=C\[O-]: barrier 68 ± 1 kcal/mol

* * *

C=C=C1OOC1=C=O.O=C1O/C1=N\S
- C=C1C2=C(OO2)C(=O)N(S)C12OC2=O: barrier 7 ± 1 kcal/mol

* * *

C=C/C(C=N)=C1/CO1
- C=CC1=CNCC1=O: barrier 14 ± 1 kcal/mol
- C=C/C(C=N)=C\C=O: barrier 71 ± 2 kcal/mol

* * *

O/C(F)=C1/CC=NCC1
- O=C(F)[C@]12CCN[C@H]1C2: barrier 43 ± 1 kcal/mol
- F.O=C=C1CC=NCC1: barrier 48 ± 1 kcal/mol
- O=C(F)C1CC=NCC1: barrier 59 ± 1 kcal/mol
- C=N[C@H]1CC(=C)[C@]1(O)F: barrier 61 ± 1 kcal/mol
- C=C(C/C=N\C)C(=O)F: barrier 74 ± 1 kcal/mol
- [C-]#[N+]CC/C(C)=C(\O)F: barrier 82 ± 1 kcal/mol

* * *

NC1(F)SNSC1=O
- F.N=c1s[nH]sc1=O: barrier 44 ± 1 kcal/mol
- N/C(F)=C(\[O-])S[NH+]=S: barrier 48 ± 2 kcal/mol
- O[C@]12N[C@@]1(F)SNS2: barrier 60 ± 1 kcal/mol
- N=C(F)C(=O)SNS: barrier 62 ± 2 kcal/mol
- N=C(F)SNS[C]O: barrier 68 ± 1 kcal/mol

* * *

C/C=C(\CC)C(N)COC
- C.C=CC(=C)C(N)COC: barrier 82 ± 1 kcal/mol
- C/C=C/CC.COCC=N: barrier 83 ± 2 kcal/mol